Computed reactions, easiest found (electronic energies, gas phase; products apart; from a machine-learned potential, ±0.6 kcal/mol)

**C/C(O)=C(\F)C(C)N**
1. C/C=C(\F)C(C)=O.N; Ea = 30.4 kcal/mol   ΔE 4.9 kcal/mol  (loss of ammonia)
2. CC(=O)[C@@H](F)[C@@H](C)N; Ea = 46.3 kcal/mol   ΔE -9.1 kcal/mol
3. CC(=O)[C@@H](F)[C@H](C)N; Ea = 63.4 kcal/mol   ΔE -8.7 kcal/mol  ([1,3] hydrogen shift)
4. C.CC(=O)/C(F)=C\N; Ea = 67.7 kcal/mol   ΔE 3.9 kcal/mol  (loss of methane)
5. CC(N)=C=C(C)O.F; Ea = 83.0 kcal/mol   ΔE 23.2 kcal/mol  (loss of hydrogen fluoride)
6. C/C(F)=C(\O)C(C)N; Ea = 101.2 kcal/mol   ΔE 0.6 kcal/mol